Isomers, calculated energies in kcal/mol (electronic energies, gas phase; best shapes found; machine-learned potential, ±0.5 kcal/mol)

| isomer | energy |
|---|---|
| ClCC1=NCCC1 | 0 |
| C=C1CCCN1Cl | 30 |
| C=CC/C(C)=N/Cl | 33 |
| C=CN(Cl)C(=C)C | 48 |

| isomer | energy |
|---|---|
| C=C(F)OC1(CC)CN1 | 0 |
| C=C(OF)/C(CC)=N\C | 63 |
| C=C(OF)C1(CC)CN1 | 72 |